Computed reactions and their energies (gas phase, no zero-point energy; products apart, ions in contact; ±0.6 kcal/mol)

product, reaction energy (kcal/mol)

Nc1ccc(C(Cl)CC[SiH3])cc1
Cl.Nc1ccc(/C=C/C[SiH3])cc1	15.6  (loss of hydrogen chloride)
NC1=CCC2=C[C@H]1[SiH2]CC[C@@H]2Cl	25.8
N=C1C=CC(C(Cl)CC[SiH3])=CC1	27.0  (hydrogen shift)

CSC(Cl)CCC1CC1
CS/C=C/CC1CC1.Cl	18.6  (loss of hydrogen chloride)

NCCCC(Cl)CCO
Cl.NCCC/C=C/CO	18.9  (loss of hydrogen chloride)
Cl.NCC/C=C/CCO	18.9  (loss of hydrogen chloride)
C=O.CC(Cl)CCCN	17.5  (loss of formaldehyde)
C=N.CCC(Cl)CCO	19.1

O=[N+]([O-])CCCCl
C=CCCl.O=NO	20.4
O=NOCCCCl	2.4  ([1,2] shift of a group)
ON1CCC(Cl)O1	6.5
[O-]/[N+](O)=C\CCCl	12.0  ([1,3] hydrogen shift)
[O-]/[N+](O)=C/CCCl	14.3  ([1,3] hydrogen shift)
O=[N+]1CCCO1.[Cl-]	34.3  (loss of chloride)

CC(=O)CCC(Cl)OC(C)=O
CC1=CC[C@H](Cl)O[C@@](C)(O)O1	21.4
C=C(O)CCC(Cl)OC(C)=O	12.9  ([1,3] hydrogen shift)
CC(=O)OC(Cl)C/C=C(/C)O	9.3  ([1,3] hydrogen shift)
C=C=O.CC(=O)CCC(O)Cl	36.1  (loss of ketene)
CC(=O)C/C=C\Cl.CC(=O)O	17.6  (loss of acetic acid)

CC#CC(Cl)CCC1CCC1
CC#C/C=C/CC1CCC1.Cl	13.9  (loss of hydrogen chloride)
C=CC1CCC1.CC=C=CCl	28.1